Calculated reactions, lowest barriers found (electronic energies, gas phase; products apart; ±0.5 kcal/mol)

Reactions of CC(=O)NC(F)Cl
* CC(=O)/N=C/F.Cl, activation energy 42.4 kcal/mol; ΔE = +20.3 kcal/mol  (loss of hydrogen chloride)
* CC(=O)Cl.N=CF, activation energy 43.7 kcal/mol; ΔE = +20.7 kcal/mol
* C/C(O)=N\C(F)Cl, activation energy 46.3 kcal/mol; ΔE = +11.2 kcal/mol  ([1,3] hydrogen shift)
* CC(=O)F.N=CCl, activation energy 55.9 kcal/mol; ΔE = +16.8 kcal/mol
* CC(=O)/N=C\Cl.F, activation energy 55.9 kcal/mol; ΔE = +19.1 kcal/mol  (loss of hydrogen fluoride)
* CC(=O)/N=C/Cl.F, activation energy 59.5 kcal/mol; ΔE = +20.4 kcal/mol  (loss of hydrogen fluoride)
* C=C(O)NC(F)Cl, activation energy 68.7 kcal/mol; ΔE = +23.8 kcal/mol  ([1,3] hydrogen shift)
* C.O=C=NC(F)Cl, activation energy 87.4 kcal/mol; ΔE = +18.5 kcal/mol  (loss of methane)